Calculated reactions and barriers (gas phase, electronic energies; relative to separate molecules; machine-learned potential, ±3 kJ/mol)

CC(F)(Br)[C:4]#[CH:3].CN[NH:2]C=[CH2:1] → CN/[N:2]=C/[CH2:1][C:4](C(C)(F)Br)=[CH2:3] (addition): broken N2–H5; formed C1–C4, H5–C3; energy change -221 kJ/mol, Ea = 97 kJ/mol

CC(F)(Br)[C:4]#[CH:3].CN[NH:2]C=[CH2:1] → CN/[N:2]=C\[CH2:1]/[CH:3]=[CH:4]/C(C)(F)Br (addition): broken N2–H5; formed C1–C3, H5–C4; energy change -219 kJ/mol, Ea = 128 kJ/mol